Loss of acetylene: 9 computed examples (gas phase, electronic energies; products apart; closed-shell steps only; from a machine-learned potential)

(reaction energy; kJ/mol)
C#CC(N)(O)C(C)C | C#C.CC(C)C(N)=O | -9 ± 2
C#CC(N)(O)C(C)C | C#C.CC(C)C(=N)O | 38 ± 2
C#CC(C)(C#CC)C=C | C#C.C=C=C(C)C#CC | 133 ± 2
C#CC(C)(C#CC)C=C | C#C.C#CC(C)=C=CC | 145 ± 2
C#CC(C)(C=C)OC | C#C.C=C=C(C)OC | 145 ± 1
C=CN1COC=C(C)C1=S | C#C.CC1=COCN=C1S | 195 ± 3
C=CN1C=C(F)C(=C)CO1 | C#C.C=C1CON=CC1F | 144 ± 3
C=C=C(C=C)OCC | C#C.CC#COCC | 207 ± 1
C#C[C@H](C)[C@@](C)(Br)[C@H](C)N | C#C.C=C[C@@](C)(Br)[C@H](C)N | 118 ± 3